Computed reactant, transition state and product (electronic energies, gas phase; from a machine-learned potential, ±1.4 kcal/mol)

C#C/C(O)=C1\NOC(F)O1 → C#CC(=O)C(=N)O.O=CF

Start (Å)
C 2.1 -1.2 -2.2
C 1.5 -1.1 -1.2
C 0.7 -1.1 -0.0
O 0.7 -2.2 0.8
C -0.1 -0.0 0.2
N -0.2 1.2 -0.5
O -1.5 1.6 -0.2
C -1.6 1.2 1.2
F -1.2 2.2 2.0
O -0.9 0.1 1.3
H 2.7 -1.2 -3.1
H 0.2 -2.0 1.6
H -0.2 1.1 -1.5
H -2.7 1.1 1.4

Saddle point (Å), 17.4 kcal/mol above the start
C 1.4 -1.0 -2.9
C 1.3 -0.6 -1.8
C 1.1 -0.1 -0.4
O 2.2 -0.1 0.3
C -0.1 0.4 0.1
N -1.2 0.6 -0.6
O -2.1 -0.5 1.1
C -1.5 0.3 1.9
F -2.0 1.5 2.2
O -0.0 0.7 1.4
H 1.5 -1.3 -3.9
H 1.9 0.2 1.2
H -1.2 0.0 -1.4
H -1.2 -0.2 2.9

Product (Å), -45.8 kcal/mol from the start
C 1.4 -0.9 -3.0
C 1.5 -0.7 -1.9
C 1.6 -0.4 -0.4
O 2.6 -0.8 0.2
C 0.5 0.4 0.3
N -0.5 0.8 -0.3
O -2.5 -0.9 1.9
C -2.5 0.2 1.9
F -3.5 1.0 1.4
O 0.8 0.5 1.6
H 1.3 -1.0 -4.1
H 1.6 0.1 1.7
H -0.5 0.5 -1.3
H -1.7 0.9 2.3

Bond lengths, start to saddle to product (Å; atoms in order): O4–H12 0.96, 0.98, 2.04; N6–O7 1.46, 2.15, 3.43; C8–O10 1.40, 1.62, 3.32; O10–H12 2.34, 2.01, 0.97